Calculated start, saddle point and product (electronic energies, gas phase; ±0.03 eV)

N=C(O)CS/N=C(\Cl)N(N)S → N=C(O)CS/N=C(\Cl)N([NH3+])[S-] ([1,3] hydrogen shift)

18
reactant, positions in Å
N 0.4 0.6 2.5
C -0.1 1.6 1.9
O -1.1 2.3 2.5
C 0.3 2.2 0.6
S 1.4 1.3 -0.4
N 0.3 0.0 -0.8
C 0.7 -0.9 -1.5
Cl 2.4 -1.1 -2.1
N -0.2 -1.9 -1.9
N -1.5 -1.7 -1.5
S 0.3 -3.5 -2.0
H 1.2 0.2 1.9
H -1.2 1.8 3.4
H -0.7 2.4 0.0
H 0.7 3.2 0.8
H -1.5 -1.4 -0.6
H -1.9 -1.0 -2.1
H 0.4 -3.8 -0.7

18
transition state, 1.29 eV above the reactant
N 0.5 0.4 2.5
C -0.0 1.5 2.0
O -1.1 2.1 2.6
C 0.3 2.2 0.7
S 1.5 1.3 -0.4
N 0.4 0.1 -0.8
C 0.8 -0.8 -1.6
Cl 2.4 -0.9 -2.4
N -0.0 -1.8 -2.1
N -1.2 -1.9 -1.3
S 0.5 -3.5 -1.9
H 1.2 0.1 1.9
H -1.2 1.7 3.4
H -0.6 2.4 0.1
H 0.8 3.1 0.9
H -1.2 -1.2 -0.6
H -2.0 -1.7 -1.9
H -0.9 -3.1 -1.1

18
product, +0.95 eV relative to the reactant
N 0.4 0.4 2.5
C -0.1 1.4 2.0
O -1.2 2.0 2.5
C 0.3 2.1 0.7
S 1.5 1.3 -0.3
N 0.5 0.0 -0.8
C 0.9 -0.8 -1.6
Cl 2.4 -0.8 -2.4
N 0.0 -1.8 -2.1
N -1.2 -1.8 -1.3
S 0.5 -3.5 -2.2
H 1.2 0.0 2.0
H -1.4 1.5 3.3
H -0.5 2.4 0.1
H 0.8 3.1 1.0
H -1.3 -0.8 -0.9
H -1.9 -2.1 -1.9
H -1.0 -2.5 -0.6

Changing bonds at start, saddle and product (Å; atoms numbered as listed): S11–H18 1.35, 1.68, 2.50; N10–H18 2.98, 1.27, 1.03